Loss of hydrogen fluoride, calculated barrier and reaction energy (gas phase, no zero-point energy; products apart; closed-shell steps only; ±3 kJ/mol)

barrier, reaction energy in kJ/mol
CC1CNC(F)=C=C1O → CC1CN=C=C=C1O.F: 255, +150
CCC(F)=C=C(C)[SiH2]C → C=C(C#CCC)[SiH2]C.F: 283, +45
CO/C(C)=C(\F)CN → COC(C)=C=CN.F: 305, +71
C[C@@H](O)[C@](F)(Cl)/C=C\F → C/C(O)=C(Cl)/C=C\F.F: 287, +38
CC(C)C1(F)CC(=S)C1 → CC(C)=C1CC(=S)C1.F: 266, +64
C[C@@H]1C[C@@]1(N)[C@@H](N)F → C[C@@H]1C[C@@]1(N)C=N.F: 166, +68
C=NC1(F)COC1 → C#[N+][C-]1COC1.F: 232, +201
O=S(=O)(O)OCCF → C=COS(=O)(=O)O.F: 287, +58
CN/C(Br)=N/C(O)F → CN/C(Br)=N/C=O.F: 159, +32
CCCC(=O)C(O)(F)Cl → CCCC(=O)C(=O)Cl.F: 202, +27
CC(O)(F)OC1=CC1 → CC(=O)OC1=CC1.F: 159, +11
C[C@@H](CO)[C@H](F)CF → CC(/C=C/F)CO.F: 276, +59
CO/C=C(/F)CCS → COC#CCCS.F: 330, +129
C[C@@H]1N[C@H]2CC[C@@]12F → CC1NC2=C1CC2.F: 379, +221
O=S(=O)(O)OCC(F)(F)F → F.O=S(=O)(O)OC=C(F)F: 335, +153
O=S(=O)(O)OCC(F)(F)F → F.O=S1(=O)OCC(F)(F)O1: 247, +52
CC(C)C1(F)CC(=S)C1 → CC(C)C1=CC(=S)C1.F: 236, +65
CC[C@@](C)(O)C[C@](C)(F)Br → CCC(C)(O)/C=C(\C)Br.F: 272, +67